Loss of ammonia, calculated (electronic energies, gas phase; products apart; closed-shell steps only; from a machine-learned potential, ±0.6 kcal/mol)

(barrier, reaction energy; kcal/mol)
CC(C)C(=C=N)CCN → C=CC(=C=N)C(C)C.N: 68.5, 10.6
NCNC(N)=S → C=NC(N)=S.N: 52.4, 22.6
C=C(N)C(SC)C(C)(C)N → C=C(C)C(SC)C(=C)N.N: 76.2, 19.3
CC(C)(N)C(C)(C)N → C=C(C)C(C)(C)N.N: 74.6, 16.6
N=C(Cl)[C@@H](CO)S[C@@H](N)O → N.N=C(Cl)C(CO)SC=O: 36.7, 6.0
CC[C@@H](Br)[C@](N)(O)Br → CCC(Br)C(=O)Br.N: 38.6, 7.1